Easiest reactions found, calculated (electronic energies, gas phase; reactants and products apart; closed-shell steps only)

C=C1CN1CC.C=NC(C)CN
- CCN1CC1CC/N=C(/C)CN: activation energy 1.46 ± 0.04 eV, ΔE -1.48 ± 0.04 eV  (addition)
CC(=N)C(=N)C=S
- CC#N.N=C=CS: activation energy 1.95 ± 0.02 eV, ΔE 0.77 ± 0.02 eV
- C/C(N)=C(\[NH-])C#[S+]: activation energy 2.07 ± 0.09 eV, ΔE 1.73 ± 0.09 eV  ([1,4] hydrogen shift)
- C=C([NH-])C(=[NH2+])C=S: activation energy 2.34 ± 0.09 eV, ΔE 1.12 ± 0.09 eV  ([1,4] hydrogen shift)
- C=C1NC(S)C1=N: activation energy 2.48 ± 0.02 eV, ΔE 0.68 ± 0.02 eV
- CC(=N)C#N.[CH]S: activation energy 2.74 ± 0.02 eV, ΔE 2.78 ± 0.02 eV
- C.N#CC(=N)C=S: activation energy 4.77 ± 0.03 eV, ΔE 0.55 ± 0.02 eV  (loss of methane)
ClC1=C2OC2CCS1
- [O-]C1=CCC[S+]=C1Cl: activation energy 0.61 ± 0.09 eV, ΔE -0.53 ± 0.09 eV  (ring opening)
- O=C1[C@@H]2CCS[C@]12Cl: activation energy 1.79 ± 0.09 eV, ΔE -0.95 ± 0.02 eV  ([1,3] shift of a group)
- O=CC1=C(Cl)SCC1: activation energy 2.03 ± 0.09 eV, ΔE -2.19 ± 0.02 eV
- S=C(Cl)[C@@]12CC[C@@H]1O2: activation energy 2.28 ± 0.09 eV, ΔE -0.22 ± 0.02 eV  ([1,3] shift of a group)
- C=C.O=CC1=C(Cl)S1: activation energy 3.16 ± 0.03 eV, ΔE 1.35 ± 0.02 eV  (loss of ethylene)
COC(Cl)=C=CC(C)SC
- C/C=C/C=C(\Cl)OC.C=S: activation energy 1.52 ± 0.03 eV, ΔE 0.34 ± 0.03 eV
- C/C=C/C=C(/Cl)OC.C=S: activation energy 1.54 ± 0.03 eV, ΔE 0.34 ± 0.03 eV
- C=O.CSC(C)CC#CCl: activation energy 2.40 ± 0.03 eV, ΔE 0.76 ± 0.03 eV  (loss of formaldehyde)
- CO.CS/C(C)=C/C#CCl: activation energy 3.07 ± 0.03 eV, ΔE 0.80 ± 0.03 eV  (loss of methanol)
NOC(=O)Cl.ONCOP
- NOC(Cl)OPOCNO: activation energy 1.95 ± 0.03 eV, ΔE -0.74 ± 0.03 eV  (addition)
- NO.O=C(Cl)ONCOP: activation energy 2.11 ± 0.03 eV, ΔE -0.02 ± 0.03 eV
C=C(O)C1C=C1.C=NCP(C)C
- C=C(O)[C@@H]1C[C@@H]1C/N=C/P(C)C: activation energy 1.05 ± 0.04 eV, ΔE -2.41 ± 0.04 eV  (addition)
- C=N[C@@H](C[C@@H](O)C1C=C1)P(C)C: activation energy 3.92 ± 0.05 eV, ΔE -0.73 ± 0.04 eV  (addition)
C[C@@H]1C(=N)[C@@H]2CC=N[C@]12Br
- C/C=C1\N[C@H]2C[C@@H]1C(Br)=N2: activation energy 2.11 ± 0.09 eV, ΔE -0.07 ± 0.03 eV  ([3,3] sigmatropic shift)
- C=CC(=N)C1CCN=C1Br: activation energy 2.29 ± 0.03 eV, ΔE 0.08 ± 0.03 eV
- CC1C(=N)C=CCN=C1Br: activation energy 2.48 ± 0.03 eV, ΔE 0.04 ± 0.03 eV
- CC1C(=N)CC=CN=C1Br: activation energy 2.51 ± 0.03 eV, ΔE -0.06 ± 0.03 eV
- C[C@@H]1C2=CC[C@@H](N=C1Br)N2: activation energy 3.33 ± 0.03 eV, ΔE 1.14 ± 0.03 eV  ([3,3] sigmatropic shift)
- C[C@H](C#N)[C@]1(Br)CCC=N1: activation energy 3.56 ± 0.03 eV, ΔE -0.79 ± 0.03 eV
[SiH3][C@@H]1C[C@@H]1Cl
- [SiH3]C/C=C/Cl: activation energy 2.42 ± 0.09 eV, ΔE -0.31 ± 0.02 eV
- [SiH3]/C=C\CCl: activation energy 2.46 ± 0.09 eV, ΔE -0.25 ± 0.02 eV
- C1=CC1.[SiH3]Cl: activation energy 2.54 ± 0.02 eV, ΔE 0.92 ± 0.02 eV
- [H][H].[SiH2]=C1CC1Cl: activation energy 4.23 ± 0.02 eV, ΔE 2.63 ± 0.02 eV  (loss of hydrogen)
CC(C(=C=N)CS)N(C)C
- CC([C-](C#N)CS)[NH+](C)C: activation energy 1.34 ± 0.03 eV, ΔE 0.62 ± 0.03 eV  ([1,5] hydrogen shift)
- C=C(C#N)C(C)N(C)C.S: activation energy 1.84 ± 0.03 eV, ΔE -0.29 ± 0.03 eV  (loss of hydrogen sulfide)
- C[C@@H]([C@H]1CSC1=N)N(C)C: activation energy 2.38 ± 0.03 eV, ΔE -0.81 ± 0.03 eV
- C[C@@H]([C@H](C#N)CS)N(C)C: activation energy 2.81 ± 0.03 eV, ΔE -1.05 ± 0.03 eV
- C.CN(C)/C=C(\C#N)CS: activation energy 3.59 ± 0.03 eV, ΔE -0.59 ± 0.03 eV  (loss of methane)
CC(C)=C=CC(C)(C)Br
- Br.C=C(C)C=C=C(C)C: activation energy 1.73 ± 0.03 eV, ΔE 0.83 ± 0.03 eV  (loss of hydrogen bromide)
- C#CC(C)C.C=C(C)Br: activation energy 2.84 ± 0.03 eV, ΔE 1.34 ± 0.03 eV
- CC(C)=C(C)/C=C(\C)Br: activation energy 3.92 ± 0.03 eV, ΔE -0.40 ± 0.03 eV  ([1,3] shift of a group)
- C=C(C)Br.C=C=C(C)C: activation energy 4.77 ± 0.03 eV, ΔE 1.24 ± 0.03 eV
CCC12CC(=O)CN1N2
- CCC1=[NH+][N-]CC(=O)C1: activation energy 2.17 ± 0.03 eV, ΔE 0.41 ± 0.03 eV  (ring opening)
- C=C(O)CC1(CC)N=N1: activation energy 2.23 ± 0.03 eV, ΔE 0.81 ± 0.03 eV
- CCC1(N)CC(=O)C=N1: activation energy 2.40 ± 0.03 eV, ΔE -1.34 ± 0.03 eV
- CCC1=CC(=O)CN1N: activation energy 2.49 ± 0.03 eV, ΔE -0.47 ± 0.03 eV
- CCC12C=C(O)CN1N2: activation energy 3.35 ± 0.03 eV, ΔE 0.56 ± 0.03 eV  ([1,3] hydrogen shift)
- CCC12CC(O)=CN1N2: activation energy 3.40 ± 0.03 eV, ΔE 0.61 ± 0.03 eV  ([1,3] hydrogen shift)
- CCC1(C)NN1C=C=O: activation energy 3.98 ± 0.03 eV, ΔE 1.31 ± 0.03 eV
C=C(F)CC(C)Cl
- C=C(F)/C=C/C.Cl: activation energy 2.49 ± 0.02 eV, ΔE 0.69 ± 0.02 eV  (loss of hydrogen chloride)
- C=CCC(=C)F.Cl: activation energy 2.53 ± 0.02 eV, ΔE 0.93 ± 0.02 eV  (loss of hydrogen chloride)
- C=C(C)F.C=CCl: activation energy 2.77 ± 0.02 eV, ΔE 1.15 ± 0.02 eV
- C[C@@H]1C[C@]1(F)CCl: activation energy 3.16 ± 0.02 eV, ΔE 0.47 ± 0.02 eV
- C=C=CC(C)Cl.F: activation energy 3.21 ± 0.02 eV, ΔE 1.18 ± 0.02 eV  (loss of hydrogen fluoride)
- C=C(F)C(C)CCl: activation energy 3.30 ± 0.02 eV, ΔE 0.07 ± 0.02 eV
- C=C(F)CCCCl: activation energy 3.55 ± 0.02 eV, ΔE 0.08 ± 0.02 eV